Computed reactions, easiest found (gas phase, electronic energies; reactants and products apart; closed-shell steps only; ±0.03 eV)

reactant: SC1=CNO1.SC1=NC1Cl
product: S=C1[C@@H](Cl)N1[C@@]1(S)CNO1
reaction energy: -1.23 eV
barrier: 0.65 eV

reactant: SC1=CNO1.SC1=NC1Cl
product: S[C@@H]1[C@H](Cl)N1[C@]1(S)C=NO1
reaction energy: -1.53 eV
barrier: 1.22 eV

reactant: C/C=C/C(=S)SC
product: C=C/C=C(\S)SC
reaction energy: 0.50 eV
barrier: 2.52 eV

reactant: C/C=C/C(=S)SC
product: C=S.CCC=C=S
reaction energy: 1.86 eV
barrier: 2.75 eV

reactant: C/C=C/C(=S)SC
product: CC=C=C(S)SC
reaction energy: 1.12 eV
barrier: 2.81 eV

reactant: C/C=C/C(=S)SC
product: CC1CSC(=S)C1
reaction energy: -0.70 eV
barrier: 4.05 eV

reactant: C/C=C/C(=S)SC
product: C/C=C/C=S.C=S
reaction energy: 1.56 eV
barrier: 4.59 eV

reactant: CC1OC(Br)=C1C(=O)S
product: C/C=C(\C(=O)S)C(=O)Br
reaction energy: -1.06 eV
barrier: 0.96 eV

reactant: CC1OC(Br)=C1C(=O)S
product: C/C=C(/C(=O)S)C(=O)Br
reaction energy: -1.07 eV
barrier: 1.13 eV

reactant: CC1OC(Br)=C1C(=O)S
product: CC1OC(Br)=C1C(O)=S
reaction energy: -0.01 eV
barrier: 1.31 eV

reactant: NC1=CC=NC1.[SiH3]C1NN1
product: NC1C=CN([SiH2]C2NN2)C1
reaction energy: -1.35 eV
barrier: 1.30 eV

reactant: NC1=CC=NC1.[SiH3]C1NN1
product: NC1=C[C@@H](N2N[C@@H]2[SiH3])NC1
reaction energy: -0.48 eV
barrier: 1.74 eV

reactant: NC1=CC=NC1.[SiH3]C1NN1
product: NC1([SiH2]C2NN2)C=CNC1
reaction energy: -0.55 eV
barrier: 1.77 eV